Computed reactions, easiest found (gas phase, no zero-point energy; ±3 kJ/mol)

product, barrier, reaction energy (kJ/mol)

Reactions of CS(=O)(=O)/C=C/C=C\N
CS(=O)(=O)C/C=C\C=N	123	+6
CS1(=O)=CC=CC(N)O1	258	+132
C=S(=O)(O)/C=C/C=C\N	261	+198
CS(=O)(=O)/C=C/CC=N	277	+26
CS(=O)([O-])=C=CCC=[NH2+]	332	+230